Reactions found by calculation (electronic energies, gas phase; relative to the pair in contact; products in contact; machine-learned potential)

reactant: NCCN=[C:1]=O.[O-][N+]([O-])=[CH2:2]
product: NCC/N=[C:1](/[O-])[CH2:2][N+](=O)[O-]
bonds: formed C1-C2
barrier: 38 ± 3 kJ/mol
reaction energy: -8 ± 3 kJ/mol

reactant: NC[CH2:1][N:2]=C=O.[O-][N+]([O-])=[CH2:3]
product: NC[CH2:1][CH2:3][N+](=O)[O-].[O-]C#[N:2]
bonds: broken C1-N2; formed C1-C3
barrier: 249 ± 3 kJ/mol
reaction energy: -93 ± 3 kJ/mol

reactant: C=C[O-:2].O=CC#[CH:1]
product: C=C[OH:2].O=CC#[C-:1]
bonds: broken C1-H3; formed H3-O2
barrier: 2 ± 1 kJ/mol
reaction energy: -10 ± 1 kJ/mol

reactant: C=C[O-:2].O=CC#[CH:1]
product: C=C[O:2][CH:1]=C=C[O-]
bonds: formed C1-O2
barrier: 44 ± 1 kJ/mol
reaction energy: -14 ± 1 kJ/mol

reactant: O=CC#[CH:1].[O-]C=[CH2:2]
product: O=C[CH2:2][CH:1]=C=C[O-]
bonds: formed C1-C2
barrier: 47 ± 1 kJ/mol
reaction energy: -68 ± 1 kJ/mol

reactant: C#C[CH:1]=O.[O-]C=[CH2:2]
product: C#C[C-:1]=O.O=C[CH3:2]
bonds: broken C1-H3; formed H3-C2
barrier: 126 ± 1 kJ/mol
reaction energy: 102 ± 2 kJ/mol

reactant: C#C[CH2:1]C(C)=O.C=C[O-:2]
product: C#C/[CH:1]=C(\C)[O-].C=C[OH:2]
bonds: broken C1-H3; formed H3-O2
barrier: 21 ± 2 kJ/mol
reaction energy: -16 ± 2 kJ/mol

reactant: C#C[CH2:1]C(C)=O.C=C[O-:2]
product: C#C/[CH:1]=C(/C)[O-].C=C[OH:2]
bonds: broken C1-H3; formed H3-O2
barrier: 22 ± 2 kJ/mol
reaction energy: -11 ± 2 kJ/mol

reactant: C=C[O-:2].CC(=O)CC#[CH:1]
product: C=C[OH:2].CC(=O)CC#[C-:1]
bonds: broken C1-H3; formed H3-O2
barrier: 31 ± 2 kJ/mol
reaction energy: 29 ± 2 kJ/mol

reactant: C#CCC(=O)[CH3:1].C=C[O-:2]
product: C#CCC([O-])=[CH2:1].C=C[OH:2]
bonds: broken C1-H3; formed H3-O2
barrier: 42 ± 2 kJ/mol
reaction energy: 19 ± 2 kJ/mol

reactant: C#C[CH2:1]C(C)=O.[O-]C=[CH2:2]
product: C#C/[CH:1]=C(\C)[O-].O=C[CH3:2]
bonds: broken C1-H3; formed H3-C2
barrier: 50 ± 2 kJ/mol
reaction energy: -48 ± 2 kJ/mol

reactant: C#[C:1]CC(C)=O.C=C[O-:2]
product: [CH-]=[C:1](CC(C)=O)[O:2]C=C
bonds: formed C1-O2
barrier: 71 ± 2 kJ/mol
reaction energy: 63 ± 2 kJ/mol